Calculated reaction path (electronic energies, gas phase; machine-learned potential, ±0.6 kcal/mol)

COC(F)(CCl)C(=O)O → CO/C(=C/Cl)C(=O)O.F (loss of hydrogen fluoride)

Start (Å)
C -0.590 -0.443 2.036
O -0.846 0.368 0.882
C 0.128 0.416 -0.060
F 1.309 0.909 0.487
C -0.284 1.411 -1.131
Cl -1.614 0.771 -2.112
C 0.482 -0.953 -0.674
O -0.061 -1.987 -0.415
O 1.476 -0.820 -1.564
H -0.708 -1.495 1.797
H 0.407 -0.247 2.425
H -1.330 -0.138 2.768
H -0.619 2.318 -0.639
H 0.558 1.606 -1.784
H 1.637 -1.698 -1.932

Saddle point (Å), 60.1 kcal/mol above the start
C -0.070 -0.181 2.084
O -0.795 0.451 0.996
C -0.420 0.239 -0.215
F 1.517 1.040 -0.033
C -0.640 1.296 -1.146
Cl -0.960 0.927 -2.822
C 0.069 -1.140 -0.620
O -0.393 -2.118 -0.092
O 0.944 -1.138 -1.608
H -0.249 -1.249 2.075
H 0.979 0.066 1.939
H -0.468 0.279 2.980
H -1.270 2.088 -0.763
H 0.574 1.517 -0.863
H 1.128 -2.062 -1.826

Product (Å), 14.6 kcal/mol from the start
C -0.299 0.166 2.170
O -1.254 0.356 1.124
C -0.764 0.193 -0.133
F 2.602 0.799 -1.315
C -0.947 1.204 -0.993
Cl -0.629 1.194 -2.671
C -0.213 -1.157 -0.437
O -0.493 -2.150 0.174
O 0.677 -1.165 -1.461
H 0.058 -0.862 2.191
H 0.538 0.854 2.047
H -0.824 0.389 3.092
H -1.401 2.113 -0.629
H 1.947 0.170 -1.498
H 0.949 -2.086 -1.577

Changing bonds at start, saddle and product (Å; atoms numbered as listed): C3–F4 1.39, 2.10, 3.62; C5–H14 1.08, 1.27, 3.12; F4–H14 2.49, 1.34, 0.93